Easiest reactions found, calculated (gas phase, no zero-point energy; products apart; machine-learned potential)

From C=C1CCN1CCCl
* ClCCN=C1CCC1, barrier 54.0 ± 2.1 kcal/mol, energy change -7.5 ± 0.6 kcal/mol  ([1,3] shift of a group)
* C=CN1CCC1=C.Cl, barrier 62.1 ± 0.6 kcal/mol, energy change 13.1 ± 0.6 kcal/mol  (loss of hydrogen chloride)
* C=C1CC[NH+]1C[CH-]Cl, barrier 70.1 ± 0.6 kcal/mol, energy change 67.7 ± 0.6 kcal/mol  ([1,3] hydrogen shift)

* * *

From SC1=C2C=C[C]N2S1
* S=C(S)C1=CC=C=N1, barrier 5.1 ± 0.6 kcal/mol, energy change -5.4 ± 2.1 kcal/mol  (ring opening)
* [S-]N=C=CC=C=C=[SH+], barrier 37.2 ± 2.1 kcal/mol, energy change -26.2 ± 0.6 kcal/mol
* S=C1SN2[C]C=CC12, barrier 51.9 ± 0.7 kcal/mol, energy change -11.0 ± 0.6 kcal/mol  ([1,3] hydrogen shift)
* [S-]C1=C2CC=C=[N+]2S1, barrier 54.6 ± 0.6 kcal/mol, energy change 8.4 ± 0.6 kcal/mol  ([1,4] hydrogen shift)
* S=C1SN2C=CC=C12, barrier 58.8 ± 0.6 kcal/mol, energy change -60.8 ± 0.6 kcal/mol  ([1,6] hydrogen shift)
* S=C1SN2[C]CC=C12, barrier 62.8 ± 0.6 kcal/mol, energy change -14.0 ± 0.6 kcal/mol  ([1,5] hydrogen shift)